Calculated start, saddle point and product (gas phase, electronic energies; ±0.7 kcal/mol)

CC[C@@H]1NC[C@@H](C)O1 → CC/C=N/CC(C)O

21
reactant, positions in Å
C -2.5 0.0 -1.1
C -1.2 -0.5 -1.7
C -0.0 -0.5 -0.7
N -0.3 -1.2 0.5
C 0.7 -0.6 1.4
C 0.9 0.8 0.9
C 2.4 1.2 0.8
O 0.3 0.8 -0.3
H -2.4 1.0 -0.7
H -3.3 0.0 -1.9
H -2.9 -0.6 -0.3
H -0.9 0.0 -2.5
H -1.3 -1.6 -2.0
H 0.9 -0.9 -1.2
H -1.2 -1.0 0.9
H 0.4 -0.7 2.5
H 1.7 -1.2 1.3
H 0.4 1.5 1.6
H 2.5 2.2 0.4
H 2.9 0.5 0.1
H 2.9 1.1 1.7

21
transition state, 55.8 kcal/mol above the reactant
C -2.4 -0.5 -1.3
C -1.0 -1.1 -1.7
C -0.0 -1.2 -0.6
N -0.3 -0.8 0.6
C 0.7 -0.3 1.5
C 0.7 1.3 1.1
C 2.2 1.6 0.8
O -0.2 1.5 0.2
H -2.2 0.5 -0.9
H -3.0 -0.4 -2.2
H -2.9 -1.1 -0.6
H -0.6 -0.5 -2.5
H -1.1 -2.1 -2.1
H 1.0 -1.5 -0.8
H -1.1 -0.3 0.7
H 0.4 -0.5 2.5
H 1.7 -0.8 1.3
H 0.5 1.7 2.1
H 2.2 2.7 0.6
H 2.5 1.1 -0.1
H 2.9 1.4 1.6

21
product, 5.4 kcal/mol relative to the reactant
C -1.8 -1.0 -2.0
C -0.4 -1.6 -1.8
C 0.2 -1.3 -0.4
N -0.3 -0.4 0.3
C 0.4 -0.2 1.6
C 0.6 1.4 1.7
C 1.5 1.9 0.7
O -0.7 2.0 1.7
H -1.7 0.1 -2.0
H -2.1 -1.3 -3.0
H -2.5 -1.2 -1.3
H 0.3 -1.4 -2.5
H -0.5 -2.7 -1.8
H 1.1 -1.8 -0.2
H -1.2 1.6 0.9
H -0.3 -0.5 2.4
H 1.3 -0.7 1.6
H 1.0 1.6 2.7
H 1.6 3.0 0.8
H 1.1 1.7 -0.3
H 2.5 1.4 0.8

Bond lengths, start to saddle to product (Å; atoms in order): C3-O8 1.43, 2.83, 4.00; N4-H15 1.01, 1.02, 2.28; O8-H15 2.62, 2.13, 0.96


CON(C)C(Br)O/C(C)=C/N → COC(O/C(C)=C/N)N(C)Br

24
reactant, positions in Å
C -2.8 1.2 0.7
O -2.1 0.3 -0.1
N -1.3 1.1 -1.0
C -1.5 0.6 -2.3
C 0.1 0.9 -0.5
Br 1.2 2.3 -1.4
O 0.6 -0.3 -0.8
C 1.5 -0.8 0.2
C 2.9 -0.8 -0.2
C 0.9 -1.4 1.3
N 1.6 -2.1 2.3
H -3.4 0.5 1.3
H -2.2 1.8 1.3
H -3.5 1.8 0.1
H -1.3 -0.5 -2.4
H -2.5 0.8 -2.6
H -0.9 1.1 -3.0
H 0.1 1.2 0.5
H 3.1 -1.3 -1.1
H 3.5 -1.2 0.6
H 3.2 0.3 -0.3
H -0.2 -1.4 1.3
H 1.1 -2.0 3.2
H 2.5 -1.8 2.4

24
transition state, 38.8 kcal/mol above the reactant
C -2.7 1.1 0.8
O -2.0 0.2 -0.1
N -1.0 1.4 -1.2
C -1.3 0.7 -2.5
C -0.2 0.7 -0.4
Br 1.2 2.6 -1.6
O 0.4 -0.4 -0.7
C 1.3 -0.9 0.3
C 2.7 -0.8 -0.1
C 0.8 -1.5 1.3
N 1.4 -2.2 2.3
H -3.2 0.5 1.5
H -2.0 1.8 1.3
H -3.4 1.7 0.2
H -0.9 -0.3 -2.6
H -2.4 0.8 -2.6
H -0.8 1.4 -3.3
H 0.1 1.2 0.6
H 2.9 -1.3 -1.0
H 3.4 -1.2 0.7
H 3.0 0.3 -0.2
H -0.3 -1.5 1.4
H 1.0 -2.2 3.2
H 2.4 -1.9 2.4

24
product, -15.9 kcal/mol relative to the reactant
C -2.4 1.3 0.8
O -1.6 0.3 0.2
N -0.6 1.6 -1.5
C -1.1 0.8 -2.6
C -0.4 0.7 -0.3
Br 1.0 2.4 -1.9
O 0.3 -0.4 -0.7
C 1.1 -1.0 0.3
C 2.6 -0.9 0.0
C 0.6 -1.6 1.4
N 1.2 -2.3 2.4
H -3.2 0.8 1.3
H -1.7 1.8 1.6
H -2.7 2.0 0.1
H -0.4 0.1 -3.0
H -2.0 0.3 -2.3
H -1.4 1.5 -3.4
H 0.1 1.3 0.4
H 2.8 -1.3 -0.9
H 3.2 -1.4 0.8
H 2.9 0.2 -0.0
H -0.5 -1.6 1.4
H 0.7 -2.2 3.3
H 2.2 -2.0 2.5

Bond lengths, start to saddle to product (Å; atoms in order): O2-N3 1.44, 1.88, 2.31; C5-Br6 1.99, 2.58, 2.72; O2-C5 2.27, 1.90, 1.39; N3-Br6 2.77, 2.51, 1.89